Calculated reaction path (gas phase, electronic energies; ±0.8 kcal/mol)

CP[C@]12OC[C@H](C=NO1)C2=O → C/P=C1\OCC(/C=N\O)C1=O

Start (Å)
C -1.53 0.99 2.42
P -1.76 1.31 0.62
C -0.30 0.35 -0.00
O -0.51 -1.03 0.20
C -0.00 -1.78 -0.92
C 0.86 -0.77 -1.68
C 2.09 -0.50 -0.83
N 2.11 0.19 0.24
O 0.91 0.77 0.68
C 0.00 0.46 -1.49
O -0.34 1.30 -2.27
H -0.52 1.19 2.76
H -1.77 -0.05 2.61
H -2.24 1.61 2.96
H -1.10 2.56 0.54
H -0.83 -2.13 -1.54
H 0.56 -2.63 -0.53
H 1.09 -1.02 -2.71
H 3.04 -0.92 -1.11

Saddle point (Å), 46 kcal/mol above the start
C -2.01 0.67 2.24
P -1.68 1.51 0.63
C -0.93 0.18 -0.23
O -0.84 -1.08 0.13
C 0.36 -1.67 -0.49
C 0.92 -0.67 -1.50
C 2.21 0.01 -1.09
N 2.23 0.84 -0.11
O 0.99 0.87 0.49
C -0.16 0.42 -1.49
O -0.32 1.30 -2.28
H -1.15 0.09 2.57
H -2.87 0.01 2.15
H -2.24 1.43 2.98
H 0.01 1.71 0.68
H 0.05 -2.61 -0.93
H 1.04 -1.85 0.35
H 1.01 -1.10 -2.50
H 3.13 -0.13 -1.64

Product (Å), -3 kcal/mol from the start
C -3.11 0.17 1.66
P -2.35 1.29 0.41
C -1.04 0.34 -0.05
O -0.75 -0.91 0.41
C 0.56 -1.33 -0.04
C 0.91 -0.45 -1.25
C 2.35 -0.06 -1.34
N 2.97 0.68 -0.50
O 2.12 1.06 0.54
C -0.04 0.74 -1.08
O -0.00 1.77 -1.70
H -2.36 -0.21 2.35
H -3.58 -0.68 1.16
H -3.87 0.72 2.21
H 2.66 1.67 1.04
H 0.48 -2.38 -0.28
H 1.26 -1.18 0.77
H 0.61 -0.95 -2.17
H 2.95 -0.38 -2.18

Changing bonds at start, saddle and product (Å; atoms numbered as listed): P2–H15 1.41, 1.70, 5.06; C3–O9 1.45, 2.17, 3.29; O9–H15 2.69, 1.31, 0.96


CC[C@H]1O[C@]1(F)CC(O)=C=O → C/C=C/C(O)(F)CC(O)=C=O

Start (Å)
C -0.28 -2.72 -0.70
C 0.47 -2.07 0.44
C 0.13 -0.61 0.53
O 1.06 0.25 1.26
C 0.95 0.41 -0.12
F 2.03 -0.02 -0.81
C 0.48 1.74 -0.63
C -0.55 2.35 0.27
O -0.18 2.78 1.53
C -1.81 2.50 -0.11
O -2.90 2.67 -0.49
H -0.00 -2.28 -1.66
H -1.36 -2.61 -0.58
H -0.06 -3.79 -0.75
H 1.55 -2.17 0.31
H 0.21 -2.54 1.39
H -0.91 -0.36 0.73
H 0.10 1.62 -1.64
H 1.35 2.40 -0.67
H 0.23 2.02 1.96

Saddle point (Å), 52 kcal/mol above the start
C -0.66 -3.05 -0.33
C 0.34 -1.94 -0.39
C -0.00 -0.60 -0.35
O 1.10 0.14 1.30
C 1.05 0.42 -0.00
F 2.23 0.08 -0.69
C 0.74 1.87 -0.34
C -0.43 2.34 0.47
O -0.30 2.38 1.84
C -1.57 2.69 -0.11
O -2.54 3.06 -0.65
H -0.80 -3.47 -1.33
H -1.63 -2.69 0.03
H -0.32 -3.85 0.32
H 1.36 -2.17 -0.67
H 0.56 -1.35 0.76
H -1.03 -0.30 -0.18
H 0.57 1.99 -1.41
H 1.63 2.44 -0.07
H 0.19 1.57 2.05

Product (Å), -13 kcal/mol from the start
C -0.84 -2.86 -1.16
C 0.22 -1.88 -0.79
C -0.01 -0.77 -0.07
O 1.23 0.25 1.70
C 1.05 0.21 0.31
F 2.25 -0.16 -0.27
C 0.76 1.64 -0.14
C -0.38 2.26 0.61
O -0.20 2.66 1.92
C -1.56 2.44 0.05
O -2.57 2.63 -0.50
H -0.90 -2.97 -2.25
H -1.82 -2.55 -0.80
H -0.62 -3.84 -0.76
H 1.22 -2.08 -1.13
H 1.27 -0.66 2.01
H -1.01 -0.53 0.28
H 0.57 1.63 -1.21
H 1.66 2.23 0.05
H 0.17 1.90 2.39

Changing bonds at start, saddle and product (Å; atoms numbered as listed): C2–H16 1.09, 1.31, 3.23; C3–O4 1.47, 2.12, 2.39; O4–H16 2.92, 1.68, 0.96


CC(C)(CO)CC(=O)CO → CC1(C)COC(O)(CO)C1

Start (Å)
C -0.27 0.62 1.89
C -0.77 0.04 0.57
C -2.30 0.06 0.56
C -0.34 -1.42 0.45
O 1.07 -1.60 0.35
C -0.27 0.86 -0.64
C 1.23 1.02 -0.75
O 1.84 1.74 0.01
C 1.96 0.34 -1.89
O 1.37 -0.86 -2.33
H -0.68 0.05 2.73
H 0.82 0.62 1.97
H -0.59 1.66 2.00
H -2.66 1.08 0.68
H -2.70 -0.54 1.39
H -2.69 -0.34 -0.37
H -0.73 -1.99 1.29
H -0.74 -1.84 -0.47
H 1.48 -1.31 1.17
H -0.66 0.40 -1.55
H -0.68 1.87 -0.55
H 3.00 0.21 -1.59
H 1.94 1.03 -2.74
H 1.42 -1.47 -1.58

Saddle point (Å), 37 kcal/mol above the start
C -0.58 0.85 1.96
C -0.84 0.09 0.65
C -2.34 -0.08 0.45
C -0.14 -1.27 0.67
O 1.20 -1.10 0.21
C -0.18 0.79 -0.55
C 1.29 0.42 -0.58
O 2.09 0.91 0.34
C 1.90 0.11 -1.92
O 1.14 -0.80 -2.69
H -1.02 0.31 2.80
H 0.48 1.00 2.14
H -1.05 1.84 1.91
H -2.83 0.89 0.41
H -2.78 -0.64 1.28
H -2.55 -0.61 -0.48
H -0.12 -1.72 1.66
H -0.63 -1.96 -0.02
H 1.84 -0.30 0.79
H -0.66 0.46 -1.48
H -0.26 1.88 -0.47
H 2.92 -0.24 -1.75
H 1.95 1.04 -2.49
H 1.20 -1.65 -2.24

Product (Å), -6 kcal/mol from the start
C -0.69 0.75 1.97
C -0.92 0.06 0.63
C -2.41 -0.05 0.35
C -0.24 -1.30 0.59
O 1.10 -1.10 0.12
C -0.17 0.78 -0.50
C 1.24 0.20 -0.44
O 2.03 1.02 0.38
C 1.92 0.03 -1.79
O 1.23 -0.88 -2.62
H -1.19 0.20 2.77
H 0.37 0.82 2.21
H -1.10 1.76 1.96
H -2.87 0.94 0.34
H -2.91 -0.64 1.12
H -2.60 -0.53 -0.61
H -0.19 -1.78 1.58
H -0.75 -1.98 -0.10
H 2.86 0.56 0.53
H -0.60 0.52 -1.47
H -0.15 1.86 -0.39
H 2.95 -0.30 -1.61
H 1.96 0.98 -2.30
H 1.16 -1.70 -2.12

Bond lengths, start to saddle to product (Å; atoms in order): O5–H19 0.96, 1.17, 2.45; O5–C7 2.85, 1.71, 1.42; O8–H19 3.28, 1.31, 0.96